Loss of ketene, calculated barrier and reaction energy (electronic energies, gas phase; products apart; closed-shell steps only; from a machine-learned potential, ±0.4 kcal/mol)

barrier, reaction energy in kcal/mol
C#COC(N)CC=C → C=C/C=C\N.C=C=O: 23.8, -17.1
C=C(C)N(C=N)C(=C)O → C=C(C)NC=N.C=C=O: 51.1, 15.1
CCCC(C)(C)OC(C)=O → C=C=O.CCCC(C)(C)O: 76.3, 38.9
C#COC(N)CC=C → C=C/C=C/N.C=C=O: 22.9, -17.5
C=C(O)OC(=C=C=O)CC → C=C=O.CCC(=O)C=C=O: 10.4, -10.3
C#COPO → C=C=O.O=P: 23.5, 5.5
C=C(C)N(C=N)C(=C)O → C=C(C)/N=C\N.C=C=O: 58.7, 15.7
C#COC(O)(O)CC → C=C=O.CCC(=O)O: 12.0, -34.5
C#COC(O)(O)CC → C=C=O.CC=C(O)O: 30.0, -7.9
C=C(O)O/C(=C/C)OCC → C=C=O.CCOC(=O)CC: 18.9, -19.6
C#COC(N)CC=C → C=C=O.C=CCC=N: 15.4, -13.7
C=C(O)O/C(=C/C)OCC → C/C=C(/O)OCC.C=C=O: 46.0, 9.7